Lowest calculated barriers found (electronic energies, gas phase; reactants and products apart; ±0.8 kcal/mol)

# C=C=NC1C=C1.OCOC=S
1. C/C(=N/C1C=C1)SC=O.C=O; energy change -16.4 kcal/mol, barrier 23.6 kcal/mol
2. C=C=N[C@H]1C[C@H]1OCOC=S; energy change -30.7 kcal/mol, barrier 57.3 kcal/mol
3. C=C(NC1C=C1)C(O)OC=S; energy change -26.1 kcal/mol, barrier 79.6 kcal/mol